Calculated reactions, lowest barriers found (electronic energies, gas phase; relative to separate molecules; from a machine-learned potential)

{
  "reactant": "CC1CC=C(S)C=C1N",
  "reactions_kj_mol": [
    {
      "product": "CC1=C(N)C=C(S)CC1",
      "reaction_energy": 3,
      "barrier": 185,
      "error": 3,
      "type": "[1,5] hydrogen shift"
    },
    {
      "product": "CC1CCC(=S)C=C1N",
      "reaction_energy": -41,
      "barrier": 211,
      "error": 3,
      "type": "[1,3] hydrogen shift"
    },
    {
      "product": "N[C@]12C=C(S)CC[C@H]1C2",
      "reaction_energy": 65,
      "barrier": 240,
      "error": 3
    },
    {
      "product": "CC1CC=C(S)CC1=N",
      "reaction_energy": 1,
      "barrier": 264,
      "error": 3,
      "type": "[1,3] hydrogen shift"
    },
    {
      "product": "CC1CCC(S)=CC1=N",
      "reaction_energy": -17,
      "barrier": 297,
      "error": 3,
      "type": "[1,5] hydrogen shift"
    }
  ]
}

{
  "reactant": "C1OCC2=C1S2.O=C=C(F)CN1OS1",
  "reactions_kj_mol": [
    {
      "product": "[O-]/C(=C(\\F)CN1OS1)C12COCC1=[S+]2",
      "reaction_energy": -146,
      "barrier": 27,
      "error": 9,
      "type": "addition"
    }
  ]
}